Calculated reaction path (gas phase, no zero-point energy; from a machine-learned potential, ±0.018 eV)

CC1(C)OC1=S → CC1(C)SC1=O ([1,3] shift of a group)

12
reactant, positions in Å
C 1.42 0.27 -0.15
C -0.02 -0.14 -0.12
C -0.84 0.29 1.06
O -0.25 -1.59 -0.53
C -0.66 -0.61 -1.32
S -1.41 -0.42 -2.72
H 1.92 -0.06 0.76
H 1.93 -0.16 -1.01
H 1.49 1.35 -0.21
H -0.38 -0.05 1.98
H -0.88 1.38 1.08
H -1.85 -0.09 0.99

12
transition state, 0.69 eV above the reactant
C 1.40 0.34 -0.19
C -0.02 -0.06 -0.12
C -0.85 0.36 1.03
O -0.32 -2.07 -0.67
C -0.57 -0.94 -1.13
S -1.29 -0.33 -2.48
H 1.90 0.15 0.76
H 1.92 -0.15 -1.00
H 1.44 1.42 -0.35
H -0.37 0.08 1.96
H -0.93 1.45 1.01
H -1.85 -0.07 0.97

12
product, -0.65 eV relative to the reactant
C 1.34 0.44 -0.29
C -0.08 -0.06 -0.23
C -0.91 0.45 0.92
O -0.31 -2.55 -0.63
C -0.38 -1.38 -0.78
S -0.97 -0.16 -1.91
H 1.85 0.20 0.64
H 1.89 -0.02 -1.12
H 1.35 1.52 -0.42
H -0.44 0.15 1.86
H -0.95 1.54 0.89
H -1.92 0.06 0.88

Bond lengths, start to saddle to product (Å; atoms in order): C2-O4 1.53, 2.11, 2.54; C2-S6 2.97, 2.69, 1.90